Isomers, calculated energies in eV (gas phase, no zero-point energy; best shapes found; ±0.02 eV)

C[C@H]1CC[C@H](N)S1 < C[C@H]1CC[C@@H](N)S1 < CCC(C)SC=N < CC(S)CCC=N
0.00, 0.01, 0.56, 0.69

---

NCC1CCN1NC=S < NCC1CCN1/N=C/S < NCCCCN1N=CS1
0.00, 0.33, 0.47